Calculated reactions, lowest barriers found (electronic energies, gas phase; relative to separate molecules; products apart, ions in contact; closed-shell steps only; machine-learned potential)

NC(=S)C#CF.NC1CN2SN12

| product | barrier (kcal/mol) | reaction energy (kcal/mol) |
|---|---|---|
| N[C@@](S)(C#CF)N[C@H]1CN2SN12 | 35.7 ± 0.8 | 0.5 ± 0.8 |
| NC(S)=C=C(F)[C@@H]1[C@H](N)N2SN12 | 48.9 ± 0.9 | -26.3 ± 0.8 |

C=C(S)NC(O)F

| product | barrier (kcal/mol) | reaction energy (kcal/mol) |
|---|---|---|
| C=C(S)NC=O.F | 29.0 ± 0.5 | 0.3 ± 0.5 |
| CC(=N)S.O=CF | 29.4 ± 0.5 | 0.8 ± 0.5 |
| C=C([S-])[NH2+]C(O)F | 35.9 ± 0.5 | 21.0 ± 0.5 |
| C=C(S)/N=C\O.F | 42.3 ± 0.5 | 10.7 ± 0.5 |
| C=C(N)S.O=CF | 44.1 ± 0.5 | 7.5 ± 0.5 |
| C=C(S)/N=C/O.F | 46.7 ± 0.5 | 8.9 ± 0.5 |
| CC(=S)NC(O)F | 47.3 ± 0.5 | -16.2 ± 0.5 |
| C=C(S)/N=C/F.O | 60.3 ± 0.5 | 17.8 ± 0.5 |
| C/C(S)=N/C(O)F | 62.0 ± 0.5 | -7.6 ± 0.5 |

BC(C)(C)OCN

| product | barrier (kcal/mol) | reaction energy (kcal/mol) |
|---|---|---|
| [BH3-]C(C)(C)OC=[NH2+] | 19.1 ± 0.5 | 9.5 ± 0.5 |
| [BH3-]C/C(C)=[O+]\CN | 28.0 ± 0.5 | 8.2 ± 0.5 |
| CC(C)OC1[BH2-][NH2+]1 | 60.1 ± 0.5 | -13.3 ± 0.5 |

C/C=C(/P)C(C)(C)B(C)C=N

| product | barrier (kcal/mol) | reaction energy (kcal/mol) |
|---|---|---|
| C/C=C1/PC(N)B(C)C1(C)C | 37.8 ± 0.8 | -17.1 ± 0.8 |

CNC#COC(C)(O)CO

| product | barrier (kcal/mol) | reaction energy (kcal/mol) |
|---|---|---|
| CC(=O)CO.CNC=C=O | 20.9 ± 0.7 | -16.1 ± 0.7 |
| C/C(O)=C/O.CNC=C=O | 36.3 ± 0.7 | -6.3 ± 0.7 |
| CC(=O)CO.CNC#CO | 42.3 ± 0.7 | 12.3 ± 0.7 |
| C=C(CO)OC#CNC.O | 77.6 ± 0.7 | 25.2 ± 0.7 |
| CNC#CO/C(C)=C/O.O | 80.2 ± 0.7 | 24.1 ± 0.7 |

CC(=O)C1(C)CSNO1

| product | barrier (kcal/mol) | reaction energy (kcal/mol) |
|---|---|---|
| C/C(O)=C(\C)CSN=O | 35.7 ± 0.6 | 11.6 ± 0.6 |
| C[C@@H]([O-])[C@@]1(C)C[S+]=NO1 | 65.4 ± 2.1 | 62.5 ± 2.1 |
| CC(=O)/C(C)=C\SNO | 72.6 ± 0.7 | 7.4 ± 0.6 |
| C=C(O)C1(C)CSNO1 | 73.5 ± 0.6 | 10.9 ± 0.6 |

CCOC1CNC=C1C

| product | barrier (kcal/mol) | reaction energy (kcal/mol) |
|---|---|---|
| CC1=CCN=C1.CCO | 58.5 ± 0.6 | 5.6 ± 0.6 |
| CCO[C@@H]1C=[NH+][CH-][C@@H]1C | 58.7 ± 0.6 | 32.8 ± 0.6 |
| CCO/C(C)=C(\C)C=N | 81.5 ± 0.6 | 2.7 ± 0.6 |

CC(C)(C)C1C=COC1=[OH+]

| product | barrier (kcal/mol) | reaction energy (kcal/mol) |
|---|---|---|
| CC(C)(C)C1(O)C=CC=[O+]1 | 27.0 ± 0.4 | 7.2 ± 0.4 |
| C.CC1(C)[C@@H]2C(=O)[O+]=C[C@@H]21 | 48.7 ± 0.4 | 25.2 ± 0.4 |
| C.CC(C)=C1C=COC1=[OH+] | 56.5 ± 0.4 | 3.8 ± 0.4 |